Computed reactions, easiest found (electronic energies, gas phase; products apart; closed-shell steps only; machine-learned potential)

Reactant: C=C1NCC(C=S)C1=O
Product: O=C1C2=NCC1CSC2
Barrier: 2.46 ± 0.03 eV
Reaction energy: 0.44 ± 0.03 eV

Reactant: C=C1NCC(C=S)C1=O
Product: C=C1NCC=C1O.[C-]#[S+]
Barrier: 2.57 ± 0.03 eV
Reaction energy: 1.92 ± 0.03 eV

Reactant: C=C1NCC(C=S)C1=O
Product: CC1=C([O-])C(C#[S+])CN1
Barrier: 2.93 ± 0.09 eV
Reaction energy: 1.55 ± 0.09 eV

Reactant: C=C1NCC(C=S)C1=O
Product: CC1=NCC(C=S)C1=O
Barrier: 2.94 ± 0.03 eV
Reaction energy: -0.39 ± 0.03 eV

Reactant: C=C1NCC(C=S)C1=O
Product: C=C1NCC(C=S)=C1O
Barrier: 3.02 ± 0.03 eV
Reaction energy: -0.37 ± 0.03 eV

Reactant: C=C1NCC(C=S)C1=O
Product: C=C1NCC2=CSOC12
Barrier: 3.11 ± 0.09 eV
Reaction energy: 0.91 ± 0.03 eV

Reactant: C=C1NCC(C=S)C1=O
Product: C=C(C=O)N/C=C/C=S
Barrier: 3.26 ± 0.03 eV
Reaction energy: 0.28 ± 0.03 eV

---

Reactant: BC1=C(C)C(C)OCN1
Product: BC(=N)/C(C)=C/C.C=O
Barrier: 1.95 ± 0.03 eV
Reaction energy: 1.39 ± 0.03 eV

Reactant: BC1=C(C)C(C)OCN1
Product: [BH3-]C1=C(C)C(C)OC=[NH+]1
Barrier: 2.30 ± 0.03 eV
Reaction energy: 0.76 ± 0.03 eV

Reactant: BC1=C(C)C(C)OCN1
Product: B/C(N=C)=C(\C)C(C)O
Barrier: 2.88 ± 0.03 eV
Reaction energy: 0.54 ± 0.03 eV

---

Reactant: C[C@H]1CCCN[C@@H]1C
Product: C=CC(C)CCCN
Barrier: 3.11 ± 0.02 eV
Reaction energy: 0.86 ± 0.02 eV

Reactant: C[C@H]1CCCN[C@@H]1C
Product: C[C-]1CCC[NH2+]C1C
Barrier: 3.46 ± 0.02 eV
Reaction energy: 3.09 ± 0.02 eV

Reactant: C[C@H]1CCCN[C@@H]1C
Product: C=CC[C@H](C)[C@@H](C)N
Barrier: 3.50 ± 0.02 eV
Reaction energy: 0.76 ± 0.02 eV

Reactant: C[C@H]1CCCN[C@@H]1C
Product: C=CNCCCCC
Barrier: 4.73 ± 0.03 eV
Reaction energy: 0.87 ± 0.02 eV

Reactant: C[C@H]1CCCN[C@@H]1C
Product: C/C=N/CCCCC
Barrier: 4.78 ± 0.02 eV
Reaction energy: 0.64 ± 0.02 eV